Calculated reactions, lowest barriers found (electronic energies, gas phase; products apart)

reaction, barrier, reaction energy (kcal/mol)
C/C=C(/S)OC(N)O -> CCC(=O)S.NC=O | 19.8 ± 0.6 | -19.4 ± 0.6
C/C=C(/S)OC(N)O -> CCC(=O)S.N=CO | 25.8 ± 0.6 | -8.6 ± 0.6
C/C=C(/S)OC(N)O -> C/C=C(\O)S.NC=O | 26.7 ± 0.6 | -2.2 ± 0.6
C/C=C(/S)OC(N)O -> C/C=C(/S)OC=N.O | 54.5 ± 0.6 | 11.2 ± 0.6
C=C(CN)[C@@H](OC)[C@H](C)Cl -> C/C(=C/C(C)Cl)CN.C=O | 53.2 ± 0.7 | 9.5 ± 0.7
C[C@@]1(N)C[C@@H](S)N[C@@]1(C)N=O -> C[C@@]1(N)C[C@@H]([S-])[NH2+][C@@]1(C)N=O | 32.3 ± 0.8 | 23.4 ± 0.8
C[C@@]1(N)C[C@@H](S)N[C@@]1(C)N=O -> C[C@@]1(N=O)N=CC[C@@]1(C)N.S | 42.0 ± 0.8 | 14.1 ± 0.8
C[C@@]1(N)C[C@@H](S)N[C@@]1(C)N=O -> C[C@@]12N[C@@H](C[C@@]1(C)N)SN2O | 48.8 ± 2.1 | -8.7 ± 0.8
C[C@@]1(N)C[C@@H](S)N[C@@]1(C)N=O -> CC(C)(N)C(C)(N=O)NC=S | 73.0 ± 0.8 | 0.9 ± 0.8
C[C@@]1(N)C[C@@H](S)N[C@@]1(C)N=O -> C=C1C[C@@H](S)N[C@@]1(C)N=O.N | 75.6 ± 0.8 | 14.7 ± 0.8
C[C@@H]1CO[C@@H](Cl)[C@@]1(C)Br -> Br.C=C1[C@H](C)CO[C@H]1Cl | 51.8 ± 0.6 | 17.6 ± 0.7
C[C@@H]1CO[C@@H](Cl)[C@@]1(C)Br -> C[C@@H]1CO[C@H](C)[C@]1(Cl)Br | 73.5 ± 0.6 | -0.1 ± 0.6
C[C@@H]1CO[C@@H](Cl)[C@@]1(C)Br -> C=C(C)[C@](C)(Br)[C@@H](O)Cl | 85.5 ± 0.7 | 6.2 ± 0.6
C[C@@H]1CO[C@@H](Cl)[C@@]1(C)Br -> CC(C)C(C)(Br)C(=O)Cl | 87.2 ± 2.1 | -11.4 ± 0.6
CNC/C=C(/C)N -> C=CC(C)=N.CN | 33.9 ± 0.5 | 16.5 ± 0.5
CNC/C=C(/C)N -> C=CC(C)N.C=N | 61.3 ± 0.5 | 24.8 ± 0.5
CNC/C=C(/C)N -> C=CC(=C)N.CN | 71.1 ± 0.5 | 19.6 ± 0.5
CNC/C=C(/C)N -> C=C(C)N.C=NC | 73.0 ± 2.1 | 21.6 ± 0.5
CNC/C=C(/C)N -> [CH2-]/C([NH3+])=C/CNC | 78.7 ± 0.5 | 57.6 ± 0.5
CCC[C@@](Cl)(OBr)[C@@](C)(O)F -> CCCC(Cl)(OBr)C(C)=O.F | 44.5 ± 0.8 | 5.8 ± 0.8
CCC[C@@](Cl)(OBr)[C@@](C)(O)F -> CC(=O)F.CCCC(Cl)OBr | 86.1 ± 0.8 | 1.8 ± 0.8
CCC[C@@](Cl)(OBr)[C@@](C)(O)F -> C.CCCC(Cl)(OBr)C(=O)F | 92.0 ± 0.8 | 7.3 ± 0.8